Loss of water, calculated (gas phase, electronic energies; products apart; closed-shell steps only)

(barrier, reaction energy; kcal/mol)
CC(=S)CNO | CC(=S)C=N.O | 51.3 ± 0.4 | -27.2 ± 0.4
COC(=O)/C=C/O | C#CC(=O)OC.O | 84.5 ± 0.3 | 37.3 ± 0.3
CC1CN(O)CN(O)C1=S | CC1C=NCN(O)C1=S.O | 63.2 ± 0.7 | -26.4 ± 0.7
CC(C)[C@](C)(O)[C@](C)(Cl)C[SiH3] | C=C(C(C)C)C(C)(Cl)C[SiH3].O | 67.5 ± 0.8 | 12.4 ± 0.8
O[C@H]1N(P)CO[C@@]1(O)CS | O.OC1/C(=C\S)OCN1P | 69.8 ± 0.7 | 22.9 ± 0.7
CO/C(C)=C(\N=C\O)NO | C=C(OC)C(=N)/N=C/O.O | 35.3 ± 2.2 | -32.0 ± 0.7
CC(C)(O)[C@]1(O)C[C@H]1N | CC1(C)C(=O)CC1N.O | 55.0 ± 0.6 | -0.9 ± 0.6
C[C@](N)(CCl)[C@@H](O)CO | C=C(O)C(C)(N)CCl.O | 79.4 ± 0.7 | 9.2 ± 0.6
CC#CCOC(=O)/C=C/CCO | C=C/C=C/C(=O)OCC#CC.O | 64.6 ± 0.5 | 7.4 ± 0.5
OC1C=C(F)ON1 | Fc1ccno1.O | 40.8 ± 0.5 | -13.5 ± 0.5